Computed activation energies (electronic energies, gas phase; ±0.5 kcal/mol)

product, barrier (kcal/mol)

**CC1=CC(CCO)C1**
C=C(C)/C=C/CCO	36  (ring opening)
C=C(C)/C=C\CCO	40  (ring opening)
C[C@H]1C[C@@H]2CCO[C@@H]21	60
C=CC1C=C(C)C1.O	72  (loss of water)
C=CC/C(C)=C\CO	99